Computed barriers and reaction energies (gas phase, no zero-point energy; relative to the pair in contact; products in contact; machine-learned potential, ±3 kJ/mol)

C(=[N:2][CH3:1])=[NH:3].[O-]P(O)(=[O:4])[OH:5]>>C(#[N:2])[NH2:3].[O-]P(O)([O:4][CH3:1])=[O:5]
broken C1–N2, O5–H6; formed C1–O4, N3–H6
activation energy 142 kJ/mol   ΔE = -44 kJ/mol

N=C=[N:2][CH3:1].[O-]P(O)(O)=[O:3]>>O=P(O)(O)[O:3][CH3:1].[NH-]C#[N:2]
broken C1–N2; formed C1–O3
activation energy 146 kJ/mol   ΔE = 89 kJ/mol


C(=NCC1CC1)=[NH:1].[O-]P(O)(O)=[O:2]>>C(=NCC1CC1)=[N-:1].O=P(O)(O)[OH:2]
broken N1–H3; formed H3–O2
activation energy 3 kJ/mol   ΔE = -27 kJ/mol

N=C=[N:2][CH2:1]C1CC1.[O-]P(O)(O)=[O:3]>>O=P(O)(O)[O:3][CH2:1]C1CC1.[NH-]C#[N:2]
broken C1–N2; formed C1–O3
activation energy 287 kJ/mol   ΔE = 16 kJ/mol